Lowest calculated barriers found (gas phase, electronic energies; reactants and products apart; closed-shell steps only)

# BO.c1ccc(-c2cccs2)nc1
* OBC1(c2cccs2)C=CCC=N1, Ea = 188 ± 4 kJ/mol; reaction energy 13 ± 4 kJ/mol  (addition)
* O[BH-]1C2C=CSC2=C2CC=CC=[N+]12, Ea = 299 ± 4 kJ/mol; reaction energy 27 ± 4 kJ/mol

# CC[C@@H]1C[C@H]1SC
* CCC/C=C/SC, Ea = 293 ± 9 kJ/mol; reaction energy -28 ± 2 kJ/mol
* C=C(CCC)SC, Ea = 300 ± 9 kJ/mol; reaction energy -34 ± 2 kJ/mol
* [CH2-]/[S+]=C/C(C)CC, Ea = 341 ± 2 kJ/mol; reaction energy 119 ± 2 kJ/mol
* CCC1C=C1.CS, Ea = 379 ± 2 kJ/mol; reaction energy 214 ± 2 kJ/mol  (loss of methanethiol)

# BC.NC(=O)c1ccccn1
* CBC1C=CC(C(N)=O)=NC1, Ea = 72 ± 3 kJ/mol; reaction energy -3 ± 3 kJ/mol  (addition)
* C[BH-]1OC(=[NH2+])C2=NCC=CC12, Ea = 136 ± 3 kJ/mol; reaction energy -59 ± 3 kJ/mol
* CBC1(C(N)=O)C=CCC=N1, Ea = 155 ± 3 kJ/mol; reaction energy -3 ± 3 kJ/mol  (addition)
* BCC1C=CC=N/C1=C(\N)O, Ea = 226 ± 3 kJ/mol; reaction energy 129 ± 3 kJ/mol  (addition)
* BC[C@@H]1C=C[C@@H](C(N)=O)N=C1, Ea = 248 ± 3 kJ/mol; reaction energy 64 ± 3 kJ/mol  (addition)

# NCC#CNN
* N[N-]C#CC[NH3+], Ea = 202 ± 2 kJ/mol; reaction energy 163 ± 2 kJ/mol  ([1,5] hydrogen shift)
* N/C=C\[C]NN, Ea = 222 ± 2 kJ/mol; reaction energy -10 ± 2 kJ/mol  ([1,2] hydrogen shift)
* C=C=C(N)NN, Ea = 254 ± 2 kJ/mol; reaction energy -42 ± 2 kJ/mol  ([1,3] shift of a group)
* N=[NH+]/[C-]=C/CN, Ea = 255 ± 2 kJ/mol; reaction energy 68 ± 2 kJ/mol  ([1,4] hydrogen shift)
* NN[C]C1CN1, Ea = 316 ± 2 kJ/mol; reaction energy 70 ± 2 kJ/mol
* NC=C=C=NN.[H][H], Ea = 329 ± 2 kJ/mol; reaction energy 99 ± 2 kJ/mol  (loss of hydrogen)
* C#CNN.C=N, Ea = 335 ± 2 kJ/mol; reaction energy 101 ± 2 kJ/mol

# C=CC(=C)OC.CC#Cc1ccccn1
* COC1=CCC(c2ccccn2)=C(C)C1, Ea = 112 ± 4 kJ/mol; reaction energy -242 ± 4 kJ/mol  ([4+2] cycloaddition)

# C=[N+](C)[O-].c1ccc(C2CO2)nc1
* CN(O)Cc1cccnc1C1CO1, Ea = 150 ± 4 kJ/mol; reaction energy -85 ± 4 kJ/mol  (addition)
* CN1COC(c2ccccn2)CO1, Ea = 194 ± 4 kJ/mol; reaction energy -164 ± 4 kJ/mol
* CN(Cc1ccccn1)OCC=O, Ea = 200 ± 4 kJ/mol; reaction energy -129 ± 4 kJ/mol
* C=[N+](C)OCO/C=C1\C=CC=C[N-]1, Ea = 227 ± 9 kJ/mol; reaction energy 137 ± 9 kJ/mol